Isomers by computed energy, kcal/mol (gas phase, electronic energies; best shapes found)

CNCC(OC)N(N)[SiH3] < CNCC(OC)N([NH3+])[SiH2-] < C[NH2+]C[C-](OC)N(N)[SiH3]
0, 46 ± 1, 63 ± 1

[C-]#[N+]C(=O)C=C=C=O < [C-]#[N+]C1=C=CC(=O)O1 < [C-]#[N+]C12C=C1C(=O)O2
0, 30 ± 2, 60 ± 1

CCC1C(=O)CNC1=O < CCC1=C(O)CNC1=O < CCC1=C(O)NCC1=O < CCC1=C([O-])C[NH2+]C1=O < C/C=C(\C=O)C(=O)CN < CCC1=C([O-])[NH2+]C=C1O
0, 4 ± 1, 12 ± 1, 21 ± 1, 34 ± 1, 44 ± 1

COC1=N[C@H](OC)[C@H]1N < COC1=N[C@@H]1[C@H](N)OC < CO[C@H]1N[C@]2(OC)N[C@H]12
0, 18 ± 1, 29 ± 1

N[C@H]1C[C@H](C=O)P(F)O1 < N[C@H]1C[C@@H](PF)C(=O)O1 < N=CCC(PF)C(=O)O < CC(PF)C(=O)OC=N
0, 12 ± 1, 21 ± 1, 28 ± 1

CC1(N)CN2CN2C1=O < [CH]N1CC(C)(N)C(O)=N1 < C[C@]12CN3CN3[C@@]1(O)N2
0, 19 ± 1, 22 ± 1